Easiest reactions found, calculated (gas phase, electronic energies; products apart; closed-shell steps only; from a machine-learned potential)

Start: CCC(/C=N/N)(ON)C(=O)Br
1. CC/C(=C\NN)C(=O)Br.N=O; barrier 50.9 ± 0.8 kcal/mol; energy change +26.2 ± 0.8 kcal/mol
2. CCC(C#N)(ON)C(=O)Br.N; barrier 59.9 ± 0.8 kcal/mol; energy change -14.6 ± 0.8 kcal/mol  (loss of ammonia)
3. CCC(CN=N)(ON)C(=O)Br; barrier 72.6 ± 0.8 kcal/mol; energy change +7.0 ± 0.8 kcal/mol  ([1,3] hydrogen shift)
Start: NNCC1=CC1=S
1. [S-]C1=C2CN[NH2+]C12; barrier 30.9 ± 0.5 kcal/mol; energy change +25.2 ± 0.5 kcal/mol  (ring closure (ring of 5))
2. N=[NH+]CC1=C([S-])C1; barrier 42.2 ± 0.6 kcal/mol; energy change +36.4 ± 0.5 kcal/mol  ([1,5] hydrogen shift)
3. [NH3+]N/C=C1C=C/1[S-]; barrier 49.2 ± 0.5 kcal/mol; energy change +24.8 ± 0.5 kcal/mol  ([1,3] hydrogen shift)
4. C=C1CC1=S.N=N; barrier 53.1 ± 0.5 kcal/mol; energy change +26.3 ± 0.5 kcal/mol
5. NN/C=C1C=C\1S; barrier 57.4 ± 0.5 kcal/mol; energy change +19.7 ± 0.5 kcal/mol  ([1,5] hydrogen shift)
6. NN1CC12CC2=S; barrier 81.6 ± 0.5 kcal/mol; energy change +18.0 ± 0.5 kcal/mol
Start: COP/C(F)=C(/O)SC
1. CO[PH]#CC(=O)SC.F; barrier 44.0 ± 0.6 kcal/mol; energy change +31.8 ± 0.7 kcal/mol  (loss of hydrogen fluoride)
2. C.CO/P=C(\F)C(O)=S; barrier 58.1 ± 0.6 kcal/mol; energy change +2.5 ± 0.6 kcal/mol  (loss of methane)
3. CO/P=C(\F)[C-](O)[SH+]C; barrier 63.2 ± 0.6 kcal/mol; energy change +56.4 ± 0.6 kcal/mol  ([1,4] hydrogen shift)
4. COPC(C)(F)C(O)=S; barrier 74.0 ± 2.1 kcal/mol; energy change -15.4 ± 0.6 kcal/mol  ([1,3] shift of a group)
Start: CC(=O)C1=NC(C)NC1
1. C/C=N/C(C=N)C(C)=O; barrier 61.1 ± 0.6 kcal/mol; energy change +16.4 ± 0.6 kcal/mol
2. C/C=N\CC(=N)C(C)=O; barrier 64.7 ± 0.7 kcal/mol; energy change +12.4 ± 0.6 kcal/mol
3. C=C/N=C(\CN)C(C)=O; barrier 70.0 ± 0.7 kcal/mol; energy change +18.7 ± 0.6 kcal/mol
4. CC1=N/C(=C(\C)O)CN1; barrier 88.6 ± 0.6 kcal/mol; energy change -0.7 ± 0.6 kcal/mol  ([1,5] hydrogen shift)
Start: C[C@H]1C[C@@]12[C@@H](OC#N)[C@H]2CS
1. C[C@H]1C/C1=C/[C@H](CS)N=C=O; barrier 46.1 ± 0.8 kcal/mol; energy change -30.1 ± 0.8 kcal/mol
2. CC1=C(C(CCS)OC#N)C1; barrier 82.5 ± 2.1 kcal/mol; energy change +5.4 ± 0.8 kcal/mol
3. CC(C)C1=C(OC#N)C1CS; barrier 98.1 ± 2.1 kcal/mol; energy change +13.7 ± 0.8 kcal/mol
Start: C=C/C=C(/Br)OCN
1. NCC/C=C\C(=O)Br; barrier 32.9 ± 0.6 kcal/mol; energy change -20.0 ± 0.6 kcal/mol  ([1,5] shift of a group)